Calculated reaction path (gas phase, no zero-point energy; ±0.6 kcal/mol)

CC(CN)C(=O)SC=O → CC(CNC=O)C(=O)S

Reactant (Å):
C -1.881 -0.919 0.014
C -0.664 -0.114 -0.430
C 0.196 -0.892 -1.420
N 1.335 -0.079 -1.829
C 0.183 0.225 0.780
O 0.715 -0.607 1.464
S 0.274 1.992 1.112
C 1.277 1.948 2.592
O 1.603 2.942 3.173
H -1.562 -1.839 0.503
H -2.493 -1.179 -0.849
H -2.496 -0.355 0.711
H -0.988 0.820 -0.897
H 0.574 -1.781 -0.916
H -0.443 -1.222 -2.246
H 1.041 0.664 -2.449
H 2.013 -0.633 -2.333
H 1.545 0.925 2.882

Transition state (Å), 26 kcal/mol above it:
C -1.825 -1.381 -0.196
C -0.981 -0.119 -0.197
C 0.393 -0.434 -0.784
N 1.311 0.741 -0.707
C -0.743 0.437 1.217
O -0.765 -0.331 2.160
S -0.225 2.104 1.276
C 1.976 1.009 0.679
O 2.926 1.729 0.659
H -1.375 -2.137 0.445
H -1.930 -1.783 -1.205
H -2.817 -1.167 0.193
H -1.446 0.661 -0.801
H 0.865 -1.247 -0.233
H 0.312 -0.719 -1.831
H 0.771 1.606 -0.848
H 2.076 0.679 -1.378
H 1.704 0.249 1.413

Product (Å), at -10 kcal/mol:
C -1.917 -0.882 -0.378
C -0.690 0.033 -0.330
C 0.581 -0.775 -0.588
N 1.786 0.017 -0.595
C -0.633 0.648 1.058
O -0.231 0.033 2.012
S -1.245 2.298 1.300
C 2.589 0.194 0.491
O 3.533 0.952 0.517
H -1.835 -1.639 0.400
H -1.987 -1.373 -1.347
H -2.837 -0.323 -0.211
H -0.782 0.818 -1.082
H 0.674 -1.543 0.180
H 0.474 -1.289 -1.545
H -1.548 2.555 0.023
H 1.996 0.604 -1.386
H 2.296 -0.432 1.345

Bond lengths, start to saddle to product (Å; atoms in order): N4–H16 1.01, 1.03, 4.24; S7–C8 1.79, 2.53, 4.45; N4–C8 4.86, 1.56, 1.36; S7–H16 3.88, 2.40, 1.34